Calculated barriers (gas phase, electronic energies; machine-learned potential, ±0.6 kcal/mol)

**CC(C)(C)SC(=N)F**

| product | barrier (kcal/mol) |
|---|---|
| C=C(C)C.NC(F)=S | 43.1 |
| CC(C)(C)SC#N.F | 48.6 |
| CC(C)(C)NC(F)=S | 62.3 |
| C=C(C)C.N=C(F)S | 62.8 |
| CC(C)(C)F.N=C=S | 70.7 |

* * *

**N[C@H]1C[C@H](CO)C(=O)O1**

| product | barrier (kcal/mol) |
|---|---|
| N=CCC(CO)C(=O)O | 39.6 |
| N/C=C/C(CO)C(=O)O | 49.0 |
| C=O.NC1CC=C(O)O1 | 50.9 |
| CC(CO)C(=O)OC=N | 107.0 |

* * *

**C=C1CC(C)/C1=C(\C)N**

| product | barrier (kcal/mol) |
|---|---|
| CC(=N)C1=C(C)CC1C | 32.1 |